Computed reactions, easiest found (gas phase, no zero-point energy; machine-learned potential)

Start: C[C@](N)([C@@H]1CN1)[Si@H]1NO1
  C[C@]1([C@@H]2CN2)N[Si@@H]([O-])[NH2+]1   ΔE = -69.6 ± 0.6 kcal/mol, activation energy 32.9 ± 2.1 kcal/mol
  [CH2-]/[NH+]=C/[C@](C)(N)[Si@H]1NO1   ΔE = 18.4 ± 0.7 kcal/mol, activation energy 49.8 ± 0.6 kcal/mol